Calculated relative energies of isomers, kcal/mol (electronic energies, gas phase; best shapes found; machine-learned potential, ±0.5 kcal/mol)

C=CNC(C)=N  0
C=C/N=C(\C)N  1
C/C=N/C(C)=N  1
C=CNC(=C)N  10

C[Si@@H](O)C[C@]1(F)CCCC1=N  0
C[Si@@H](O)C[C@]1(F)CCC=C1N  1
C[Si@@H](O)C[C@H](F)CCC=C=N  29